Calculated reaction energies (electronic energies, gas phase; relative to separate molecules; products apart, ions in contact; closed-shell steps only)

Reactions of C/C=N/[C@](O)(CC)[C@@H](C)S

| product | reaction energy (kcal/mol) |
|---|---|
| CC=N.CCC(=O)C(C)S | 12.0 ± 0.7 |
| C=CS.CC/N=C(\O)CC | 22.2 ± 0.7 |
| C/C=N/C(=O)CC.CCS | 10.1 ± 0.7 |
| C.C/C=N/C(O)(C=S)CC | 19.4 ± 0.7 |

Reactions of C=C(P)C(Cl)C(C)(C)Br

| product | reaction energy (kcal/mol) |
|---|---|
| Br.C=C(C)C(Cl)C(=C)P | 21.7 ± 0.7 |
| CC(C)(Br)[C@H](Cl)[C@@H]1CP1 | -4.6 ± 0.6 |
| CC(C)(Br)/C=C(/P)CCl | 0.7 ± 0.6 |
| CC(=P)C(Cl)C(C)(C)Br | -2.8 ± 0.6 |
| C/C(P)=C\Cl.C=C(C)Br | 22.9 ± 0.6 |
| C=C=CC(C)(C)Br.PCl | 19.5 ± 0.6 |
| C=C(P)C(C)(C)C(Cl)Br | 4.2 ± 0.6 |
| C=C(P)[C@H](Cl)[C@@H](C)CBr | 0.0 ± 0.6 |

Reactions of CC[N+]1([B-](C)(C)C#N)CSC1

| product | reaction energy (kcal/mol) |
|---|---|
| C=S.C=[N+](CC)[B-](C)(C)C#N | 18.5 ± 0.8 |

Reactions of COC1(O)CC=C(C)C1

| product | reaction energy (kcal/mol) |
|---|---|
| CC1=CCC(=O)C1.CO | 9.6 ± 0.4 |
| COC1=CC(C)=CC1.O | 13.7 ± 0.4 |
| COC1=CC=C(C)C1.O | 14.5 ± 0.4 |
| C=CC(C)CC(=O)OC | -5.9 ± 0.4 |
| COC(=O)CC=C(C)C | -8.2 ± 0.4 |

Reactions of C#CNC(C)(C)C(C)=S

| product | reaction energy (kcal/mol) |
|---|---|
| CC(C)=C(C)SC=C=N | -13.0 ± 0.7 |
| C=C=NC(C)(C)C(=C)S | -10.4 ± 0.6 |
| C=C1CC(=S)C(C)(C)N1 | -38.1 ± 0.6 |
| C#CNC(C)(C)C(=C)S | 5.5 ± 0.6 |

Reactions of CC(=O)[Si@]1(C)N=N[C@H]1C

| product | reaction energy (kcal/mol) |
|---|---|
| C/C=[Si](\C)C(C)=O.N#N | -26.6 ± 0.6 |
| C/C=N/N=[Si](\C)C(C)=O | 5.6 ± 0.6 |
| CC1=NN2[C@@](C)(O)[Si@]12C | 20.3 ± 0.6 |

Reactions of N=C1C=NC=N1.OC1CNSC1

| product | reaction energy (kcal/mol) |
|---|---|
| N=C1C=NC[N-]1.OC1C=[S+]NC1 | 46.7 ± 2.2 |

Reactions of COC[OH+]CCCl

| product | reaction energy (kcal/mol) |
|---|---|
| C=O.C[OH+]CCCl | -3.0 ± 0.5 |
| CO.ClCC1C[OH+]1 | 22.7 ± 0.5 |

Reactions of CC(C)(F)/C=C/C(=N)N

| product | reaction energy (kcal/mol) |
|---|---|
| CC(C)(F)C1C=C(N)N1 | 23.0 ± 0.6 |
| C=C(C)/C=C/C(=N)N.F | 12.8 ± 0.7 |
| CC(C)(F)C=C=C(N)N | 25.1 ± 0.6 |
| CC(C)(F)/C=C/C#N.N | 10.0 ± 0.6 |
| C[C@]1(F)C[C@H]1C=C(N)N | 20.4 ± 0.6 |
| CC(C)(F)C=C=C([NH-])[NH3+] | 62.4 ± 0.7 |
| CC(C)(F)CC1NC1=N | 29.6 ± 0.6 |
| C=CC(C)(C)F.N#CN | 21.8 ± 0.6 |

Reactions of N/C(=C/O)CBr.N=C1CCN1

| product | reaction energy (kcal/mol) |
|---|---|
| N/C(=C/O)CBr.NC1=NCC1 | 0.9 ± 0.8 |
| N=C(CCN)O/C=C(/N)CBr | -25.7 ± 0.8 |
| NC(CO)(CBr)NC1=NCC1 | -22.5 ± 0.8 |

Reactions of C#CNC#CC=C

| product | reaction energy (kcal/mol) |
|---|---|
| C=C=C=C=[NH+][C-]=C | 41.3 ± 0.6 |
| C=CC1=C=[NH+][C-]=C1 | 21.4 ± 2.1 |
| C#CN=C=C=CC | -2.5 ± 0.5 |

Reactions of C=NC(S)CCO

| product | reaction energy (kcal/mol) |
|---|---|
| C=[NH+]C([S-])CCO | 17.5 ± 0.5 |
| C/N=C\S.C=CO | 16.5 ± 0.5 |
| SC1CCOCN1 | -12.8 ± 0.5 |
| C/N=C/S.C=CO | 16.6 ± 0.5 |
| C/N=C(\S)CCO | -11.2 ± 0.5 |
| CN1SC1CCO | 9.6 ± 0.5 |
| C=CC(S)N=C.O | 13.6 ± 0.5 |
| C=NC=S.CCO | 18.5 ± 0.5 |
| C=NC(C)S.C=O | 18.5 ± 0.5 |